Calculated reactions (electronic energies, gas phase; relative to separate molecules; machine-learned potential, ±0.8 kcal/mol)

Reactant: C=C(C)N1C=C1.N#COC1CC1
Product: C=C(C)[NH+]1[CH-]C1C1CC1OC#N
Barrier: 42.0 kcal/mol